Isomers by computed energy, kcal/mol (gas phase, electronic energies; best shapes found)

isomer,energy
C[C@@H](O)[C@H](F)CN(C)P,0.0
CNC[C@@H](F)[C@@](C)(O)P,2.7 ± 0.6
CC(O)[C-](F)C[NH+](C)P,68.9 ± 0.6

isomer,energy
OCC1C=CC=[O+]1,0.0
[OH+]=CC1C=CCO1,15.2 ± 0.3
[OH+]=CC1CC=CO1,15.8 ± 0.4

isomer,energy
C=CC(=C)/N=C/CN,0.0
C=CC1=NC(CN)C1,2.7 ± 0.6
C=C[C@@]12C[C@@H](CN1)N2,8.6 ± 0.6
C1CC2=NC(CN1)C2,18.6 ± 0.6
C/C=C1\[C@@H]2[C@H](CN)N12,39.2 ± 0.6

isomer,energy
N#CCc1cnc(O)nc1N,0.0
N#CCc1c[nH]c(=O)nc1N,1.9 ± 0.8
N#CCc1c[nH]c(=O)[nH]c1=N,2.9 ± 0.8
N#CCC1C=[NH+]C([O-])=NC1=N,43.4 ± 0.8

isomer,energy
C=C1C=C[C@@H](CC)[C@@]1(F)CN,0.0
CCC1=CC=C(C)C1(F)CN,0.1 ± 0.8
CCC1(F)C=CC(C)=C1CN,0.8 ± 0.8
CCC1=C(F)C(C)(CN)C=C1,0.9 ± 0.8
CCC1=C(CN)C(C)(F)C=C1,1.4 ± 0.8
CC[C@@H]1C=C[C@@]2(C)NC[C@@]12F,7.9 ± 0.8

isomer,energy
O=C(F)C(F)CBr,0.0
FC1(F)OCC1Br,15.8 ± 0.5
F[C@@H]1CO[C@@]1(F)Br,28.7 ± 0.5
FC(F)(Br)C1CO1,32.5 ± 0.5
FC[C@@H]1O[C@@]1(F)Br,35.9 ± 0.5